[R]C1CC(=O)N1 ([1,3] hydrogen shift): computed barriers for 23 substituents R (electronic energies, gas phase; closed-shell steps only; lowest routes found; ±0.6 kcal/mol)

R = fluoro: O=C1CC(F)N1 → OC1=CC(F)N1

R,barrier relative to R = H / kcal/mol,reaction energy / kcal/mol
trifluoromethyl,0.7,31.1
4-pyridyl,0.7,31.5
silyl,-2.1,29.9
cyano,0.1,29.9
difluoromethyl,0.5,30.5
bromo,0.9,31.3
isopropyl,-0.2,32.0
dihydroxyboryl,1.6,30.0
H,0.0,32.2
fluoro,1.0,33.0
trifluoromethoxy,2.6,32.5
methoxycarbonyl,-1.2,30.1
methyl,-0.2,31.9
ethyl,-0.4,31.9
hydroxymethyl,2.4,30.9
trimethylsilyl,-2.3,30.8
formyl,-0.6,29.6
dimethylphosphino,-1.3,30.5
chloromethyl,-0.8,31.3
carboxy,0.1,29.9
methylthio,1.5,31.1
carbamoyl,-0.4,29.9
acetyl,-2.4,29.6
(R = H: 88.2 kcal/mol)